Calculated reaction path (gas phase, electronic energies; ±0.7 kcal/mol)

C/C(SC(C)([SiH3])S)=C(/N)Cl → CC(=S)C(N)Cl.CC([SiH3])=S

22
reactant, positions in Å
C -1.272 -0.935 1.822
C -1.229 -0.756 0.325
S -1.035 0.849 -0.376
C 0.777 1.075 -0.476
C 0.975 2.471 -1.072
Si 1.649 0.934 1.191
S 1.575 -0.105 -1.619
C -1.487 -1.767 -0.532
N -1.640 -1.708 -1.897
Cl -1.779 -3.354 0.099
H -0.516 -1.640 2.167
H -1.100 0.020 2.313
H -2.245 -1.308 2.143
H 0.536 3.223 -0.417
H 2.036 2.687 -1.189
H 0.497 2.543 -2.051
H 1.645 -0.471 1.638
H 3.039 1.397 1.014
H 0.969 1.783 2.191
H 1.235 -1.208 -0.938
H -1.399 -2.555 -2.383
H -1.253 -0.871 -2.307

22
transition state, 35.0 kcal/mol above the reactant
C -1.111 -1.480 1.927
C -1.258 -0.769 0.623
S -1.027 0.877 0.489
C 1.134 0.905 -0.439
C 0.895 1.919 -1.535
Si 1.849 1.484 1.208
S 1.601 -0.662 -0.871
C -1.219 -1.509 -0.606
N -1.834 -0.989 -1.766
Cl -1.430 -3.259 -0.496
H -0.162 -2.024 1.938
H -1.115 -0.764 2.743
H -1.905 -2.213 2.063
H 0.354 2.790 -1.167
H 1.864 2.254 -1.911
H 0.346 1.475 -2.364
H 1.648 0.448 2.231
H 3.296 1.717 1.006
H 1.228 2.763 1.610
H 0.024 -1.380 -0.705
H -1.368 -1.305 -2.605
H -1.827 0.024 -1.727

22
product, +18.2 kcal/mol relative to the reactant
C -0.666 -1.464 1.934
C -1.287 -0.732 0.788
S -1.721 0.830 0.849
C 1.530 0.860 -0.693
C 0.912 1.753 -1.723
Si 1.933 1.569 1.014
S 1.913 -0.694 -0.993
C -1.471 -1.567 -0.472
N -1.649 -0.893 -1.700
Cl -2.935 -2.591 -0.089
H 0.360 -1.725 1.658
H -0.652 -0.852 2.830
H -1.202 -2.394 2.120
H -0.077 2.062 -1.376
H 1.504 2.666 -1.831
H 0.827 1.258 -2.687
H 1.732 0.530 2.034
H 3.348 1.990 0.985
H 1.085 2.746 1.279
H -0.656 -2.281 -0.555
H -0.763 -0.780 -2.172
H -2.084 0.010 -1.559

Changing bonds at start, saddle and product (Å; atoms numbered as listed): S3–C4 1.83, 2.35, 3.60; S7–H20 1.34, 1.74, 3.05; C8–H20 2.81, 1.25, 1.09